Calculated barriers for different R in [R]c1ccccc1 with hydrogen bromide (addition) (gas phase, electronic energies; relative to separate molecules; lowest routes found; ±3 kJ/mol)

R = dimethylphosphino: Br.CP(C)c1ccccc1 → CP(C)C1(Br)C=CC=CC1

barrier, reaction energy (kJ/mol)
propynyl: 179, +74
benzyl: 162, +51
trifluoromethyl: 204, +61
phenyl: 171, +70
ethynyl: 189, +76
difluoromethyl: 183, +55
dimethylphosphino: 168, +53
carboxymethyl: 168, +54
tert-butyl: 158, +57
dihydroxyboryl: 158, +51
hydroxymethyl: 138, +40